Easiest reactions found, calculated (gas phase, electronic energies; reactants and products apart; closed-shell steps only; from a machine-learned potential)

**C[C@@]1(CSN)C[C@]1(Cl)CCl**
  C[C@@]1(C=S)C[C@]1(Cl)CCl.N   barrier 58 ± 1 kcal/mol, ΔE +9 ± 1 kcal/mol
  CC1(CSN)C/C1=C/Cl.Cl   barrier 68 ± 1 kcal/mol, ΔE +26 ± 1 kcal/mol
  CC(C)(CSN)/C(Cl)=C/Cl   barrier 73 ± 2 kcal/mol, ΔE -5 ± 1 kcal/mol

---

**C[C@]1(F)C[C@@](C)(N)C(=S)C1=S**
  CC(=N)CC(C)(F)C1=C(S)S1   barrier 51 ± 1 kcal/mol, ΔE +41 ± 1 kcal/mol
  CC(=N)C(=S)C(=S)C(C)(C)F   barrier 105 ± 1 kcal/mol, ΔE +11 ± 1 kcal/mol

---

**C=C/N=C/OC.CCC1C=NC1**
  CC[C@@H]1C=N[C@@H]1[C@H](C)/N=C/OC   barrier 37 ± 1 kcal/mol, ΔE -25 ± 1 kcal/mol

---

**C=N[C@@](F)([C@H](C)F)[C@H](F)OC**
  C=N/C(=C(/C)F)C(F)OC.F   barrier 58 ± 1 kcal/mol, ΔE +17 ± 1 kcal/mol
  C=N/C(=C(\F)OC)C(C)F.F   barrier 60 ± 1 kcal/mol, ΔE +19 ± 1 kcal/mol
  C=N.COC(F)/C(F)=C(/C)F   barrier 76 ± 1 kcal/mol, ΔE +30 ± 1 kcal/mol
  CC/N=C(\F)C(C)F.O=CF   barrier 88 ± 1 kcal/mol, ΔE -10 ± 1 kcal/mol